Lowest calculated barriers found (gas phase, electronic energies; products apart, ions in contact; closed-shell steps only)

Reactions of CCN(C)/C=N/NS

| product | barrier (kJ/mol) | reaction energy (kJ/mol) |
|---|---|---|
| CCN(C)/C=[NH+]/N[S-] | 130 ± 2 | 91 ± 2 |
| CCN(C)/C=N/[NH2+][S-] | 231 ± 2 | 24 ± 2 |
| C/N=C/NNS.C=C | 255 ± 2 | 96 ± 2 |
| C=C.CN/C=N/NS | 340 ± 2 | 107 ± 2 |

---

Reactions of NCC1(O)C=NC1

| product | barrier (kJ/mol) | reaction energy (kJ/mol) |
|---|---|---|
| C=N/C=C(/O)CN | 120 ± 2 | -45 ± 2 |
| C=N/C=C(\O)CN | 187 ± 2 | -52 ± 2 |
| NC[C@@]12CN[C@@H]1O2 | 308 ± 2 | 68 ± 2 |
| C/N=C\C(=O)CN | 317 ± 2 | -46 ± 2 |
| N/C=C1/C=NC1.O | 327 ± 2 | 43 ± 2 |

---

Reactions of C=C1N=NCC1=N

| product | barrier (kJ/mol) | reaction energy (kJ/mol) |
|---|---|---|
| C=C1N=[NH+][CH-]C1=N | 240 ± 2 | 25 ± 2 |
| C=C1N=N[C@@H]2N[C@H]12 | 287 ± 9 | 85 ± 2 |
| C=C=N.C=C=[N+]=[N-] | 296 ± 2 | 246 ± 2 |
| C=N/N=C1/CC1=N | 306 ± 2 | 202 ± 2 |
| CC1=NN=CC1=N | 328 ± 2 | -24 ± 2 |
| N=C1C=NN2CC12 | 364 ± 3 | 47 ± 2 |
| C=C/N=N\CC#N | 425 ± 2 | 64 ± 2 |

---

Reactions of O=C/N=C1\CC1O

| product | barrier (kJ/mol) | reaction energy (kJ/mol) |
|---|---|---|
| C=C(C=O)NC=O | 27 ± 2 | -199 ± 2 |
| O/C=N\C1=CC1O | 147 ± 2 | 19 ± 2 |

---

Reactions of C=CC(Cl)/C(C)=C\C

| product | barrier (kJ/mol) | reaction energy (kJ/mol) |
|---|---|---|
| C=C/C=C(\C)C=C.Cl | 153 ± 2 | 44 ± 2 |
| C=C[C@@]1(C)[C@@H](C)[C@@H]1Cl | 177 ± 2 | 29 ± 2 |
| C#C.CC/C(C)=C/Cl | 297 ± 2 | 159 ± 2 |

---

Reactions of C/C(=[NH+]/c1ccc(F)cc1)OC(C)(C)C

| product | barrier (kJ/mol) | reaction energy (kJ/mol) |
|---|---|---|
| C.C=C(Nc1ccc(F)cc1)[O+]=C(C)C | 368 ± 4 | 202 ± 4 |

---

Reactions of NC1CCC(=S)N(OBr)C1

| product | barrier (kJ/mol) | reaction energy (kJ/mol) |
|---|---|---|
| NC1CCC(=S)[N+](=O)C1.[Br-] | 78 ± 9 | 39 ± 3 |
| NC1CC=C(S)N(OBr)C1 | 252 ± 3 | 13 ± 3 |

---

Reactions of CC(=S)C1(CN)NCO1

| product | barrier (kJ/mol) | reaction energy (kJ/mol) |
|---|---|---|
| C=N.CC(=S)C(=O)CN | 161 ± 3 | 9 ± 3 |
| C=O.CC(=S)C(=N)CN | 162 ± 3 | 25 ± 3 |